Lowest calculated barriers found (gas phase, electronic energies; products apart; closed-shell steps only; ±0.6 kcal/mol)

reaction, barrier, reaction energy (kcal/mol)
CC/C(C)=C\C(C)=C\Cl -> C/C=C(C)\C=C(\C)CCl | 38.3 | -0.9
CC/C(C)=C\C(C)=C\Cl -> CC1=C[C@@H](C)[C@@H](C)[C@H]1Cl | 72.1 | -18.1
CCSC(=N)CCC#N -> C=C.N#CCCC(N)=S | 49.7 | +15.8
CCSC(=N)CCC#N -> CCS.N#CCCC#N | 61.1 | +11.6
CCSC(=N)CCC#N -> CCSC1=NC(=N)CC1 | 64.1 | -6.5
CCSC(=N)CCC#N -> CCC#N.CCSC#N | 101.7 | +11.5
C/C=C1\OC(=O)CCCC1C -> CCC(=O)C(C)CCC=C=O | 60.1 | +17.0
C/C=C1\OC(=O)CCCC1C -> C=CC(=O)C(C)CCCC=O | 64.8 | +19.4
C/C=C1\OC(=O)CCCC1C -> C=CCC(C)/C(=C/C)OC=O | 104.9 | +22.2